Isomers by computed energy, kcal/mol (electronic energies, gas phase; best shapes found; ±0.8 kcal/mol)

isomer,energy
CC(=O)OC1CC(=O)NC1=N,0
CC(=O)OC(C#N)CC(N)=O,9
CC(=O)NC(=O)CC(O)C#N,16
CC(=O)OC1CC(=N)OC1=N,20
CC(=O)OC(C#N)CC(=N)O,21
CC(=O)OC(C#N)/C=C(\N)O,27
C=C(O)OC(C#N)CC(N)=O,37

isomer,energy
O=S(=O)([O-])OCc1ccncc1,0
O=S(=O)([O-])OC/C=C1\C=CN=C1,27
C=C1C=CN=CC1OS(=O)(=O)[O-],29

isomer,energy
CC(C#N)S(C)(=O)=O,0
CC(C#N)=S(C)(=O)O,38
C=S(=O)(O)C(C)C#N,45
COS(C)(=O)=CC#N,49
CC=S(C)(=O)OC#N,59

isomer,energy
N#CCC(OC(F)(F)F)C(F)(F)F,0
N#CC(COC(F)(F)F)C(F)(F)F,2
N#CC(F)(F)C(F)COC(F)(F)F,21
N=C=C(COC(F)(F)F)C(F)(F)F,23

isomer,energy
CC(C#N)C#N,0
[C-]#[N+]CCC#N,18
N#CC1CC1=N,34
CC1N=C1C#N,40

isomer,energy
C=C(/C=C/C(N)=S)NCC,0
CCNC1=CC(C(N)=S)C1,7
CCN=C=CC(C)C(N)=S,7
CC[NH+]=C1CC(C(=N)[S-])C1,36